Easiest reactions found, calculated (electronic energies, gas phase; products apart)

reaction, barrier, reaction energy (kJ/mol)
C=C=CC(=O)N(C)C>>C=C1C=C([O-])[N+]1(C)C,150 ± 2,+43 ± 2
C=C=CC(=O)N(C)C>>C=C1C=C(N(C)C)O1,166 ± 2,+85 ± 2
C=C=CC(=O)N(C)C>>C=C/C=C(/[O-])[N+](=C)C,179 ± 3,+95 ± 3
C=C=CC(=O)N(C)C>>C#C/C=C(\O)N(C)C,191 ± 3,+62 ± 2
C=C=CC(=O)N(C)C>>C=C=C=C(O)N(C)C,231 ± 2,+115 ± 2
C=C=CC(=O)N(C)C>>C#C/C=C(/[O-])[NH+](C)C,235 ± 3,+111 ± 2
CCOCOC(O)CC>>CCC=O.CCOCO,206 ± 2,+44 ± 2
CCOCOC(O)CC>>C/C=C/OCOCC.O,281 ± 2,+76 ± 2
CCOCOC(O)CC>>C=C.CCC(O)OCO,298 ± 2,+64 ± 2
CCOCOC(O)CC>>CCC(=O)O.CCOC,298 ± 2,-35 ± 2
CCOCOC(O)CC>>C=O.CCOC(O)CC,332 ± 2,+58 ± 2
CCOCOC(O)CC>>C/C=C\OCOCC.O,341 ± 2,+84 ± 2
CCOCOC(O)CC>>CC.CCOCOC=O,356 ± 2,+6 ± 2
CCOCOC(O)CC>>CC.CCC(O)OC=O,385 ± 8,-49 ± 2
CCOCOC(O)CC>>CCCCC(O)OCO,426 ± 2,-39 ± 2